Computed barriers and reaction energies (gas phase, electronic energies; relative to the pair in contact; products in contact; ±0.7 kcal/mol)

reactant: C/[CH:1]=C/c1ccncc1.[OH-:2]
product: C/[C-:1]=C/c1ccncc1.[OH2:2]
bonds: broken C1–H3; formed H3–O2
barrier: 8.1 kcal/mol
reaction energy: 6.5 kcal/mol

reactant: C/C=C/c1ccnc[cH:1]1.[OH-:2]
product: C/C=C/C1=[C:1]=C[N-]C=C1.[OH2:2]
bonds: broken C1–H3; formed H3–O2
barrier: 8.4 kcal/mol
reaction energy: 7.5 kcal/mol

reactant: C/C=[CH:1]/c1ccncc1.[OH-:2]
product: CC=[C:1]=C1C=C[N-]C=C1.[OH2:2]
bonds: broken C1–H3; formed H3–O2
barrier: 8.9 kcal/mol
reaction energy: 3.5 kcal/mol

reactant: C/[CH:1]=C/c1ccncc1.[OH-:2]
product: C[CH:1](C=C1C=C[N-]C=C1)[OH:2]
bonds: formed C1–O2
barrier: 11.0 kcal/mol
reaction energy: -12.7 kcal/mol

---

reactant: C=C/C=C/[CH2:1]C#N.[O-]N=[O:2]
product: C=C/C=C/[CH-:1]C#N.O=N[OH:2]
bonds: broken C1–H3; formed H3–O2
barrier: 8.3 kcal/mol
reaction energy: 6.5 kcal/mol

reactant: N#CC/[CH:2]=C/C=[CH2:1].[O-][N:4]=[O:3]
product: N#CC[CH:2](/C=C\[CH2:1][O-:3])[N:4]=O
bonds: broken O3–N4; formed C1–O3, C2–N4
barrier: 33.4 kcal/mol
reaction energy: 16.2 kcal/mol